Computed reactions and their energies (gas phase, electronic energies; reactants and products apart; machine-learned potential)

reaction, reaction energy (kcal/mol)
C=C/N=C(/C=N)SS>>C/C=N\C(C=N)=S=S,-1.9 ± 0.6
C=C/N=C(/C=N)SS>>C/C=N/C(C=N)=S=S,-4.0 ± 0.6
C=C/N=C(/C=N)SS>>N=CC(=S)/N=C/CS,-2.4 ± 0.6
C=C/N=C(/C=N)SS>>C=CNC1(C=N)SS1,-2.8 ± 0.6
CP1CC=C1N.FC1=C(S)CC1>>CP1CC[C@@]1(N)[C@]1(F)CCC1=S,-27.3 ± 0.8
CP1CC=C1N.FC1=C(S)CC1>>CP1C[C@@H]([C@]2(F)CCC2=S)[C@@H]1N,-27.6 ± 0.8
CP1CC=C1N.FC1=C(S)CC1>>CP1C[C@@H]([C@@]2(S)CC[C@@H]2F)C1=N,-31.1 ± 0.8
CP1CC=C1N.FC1=C(S)CC1>>CP1C[C@@H](SC2=C(F)CC2)[C@@H]1N,-19.9 ± 0.8
CCP1NCS1>>C=[NH+]P([S-])CC,6.6 ± 0.4
CCP1NCS1>>CC/P=[NH+]/C[S-],36.8 ± 2.0
CCP1NCS1>>C/C=P/NCS,12.9 ± 0.4
CCP1NCS1>>C=S.CCP=N,37.7 ± 0.4